Loss of hydrogen chloride, calculated (electronic energies, gas phase; products apart; closed-shell steps only; machine-learned potential, ±0.03 eV)

(reaction energy, barrier; eV)
C=C(Cl)[C@@]1(Cl)C[C@H]1C>>C=C(Cl)C1=CC1C.Cl  1.66  2.98
C/C(O)=C1/NOC1(N)Cl>>C/C(O)=C1/NOC1=N.Cl  0.29  0.83
NO[C@@H]1OC[C@]1(Cl)Br>>Cl.NOC1OC=C1Br  0.95  3.15
C/N=N/[C@@](Cl)([C@H](C)Cl)N(C)O>>C/N=N/C(=C(/C)Cl)N(C)O.Cl  0.76  1.78
C=CC(=N)C(Cl)CC>>C=CC(=N)/C=C/C.Cl  0.69  2.42
C=C1C(=S)CC1(P)Cl>>C=C1C(=S)C=C1P.Cl  0.67  2.37